[1,2] shift of a group: 6 computed examples (gas phase, no zero-point energy; closed-shell steps only; ±3 kJ/mol)

reaction energy in kJ/mol
NC1=C([SiH3])NC1 | NC1=[C-][NH+]([SiH3])C1 | 164
C=CCSSCNC(C)=O | C=CCS(=S)CNC(C)=O | 44
SCSSCC1CO1 | S=S(CS)CC1CO1 | 47
O=[N+]([O-])CSSCCO | O=NOCSSCCO | 1
ClC#CC1(Cl)CC1 | Cl[C]C(Cl)=C1CC1 | 169
C[C@H]1CC(=N)[C@@]1(C)CN | C[C@H]1C[C]N[C@@]1(C)CN | 72